Calculated reaction path (electronic energies, gas phase; ±2 kJ/mol)

CSCC(=O)O[O-] → CS/C=C(\[O-])OO ([1,4] hydrogen shift)

12
reactant, positions in Å
C -0.5 0.0 0.0
C -1.7 0.9 -0.2
O -1.6 2.0 -0.9
O -2.8 0.5 0.3
O -2.7 -0.8 1.0
S 1.0 0.8 -0.7
C 2.1 -0.5 -0.2
H -0.7 -1.0 -0.4
H -0.4 -0.1 1.1
H 3.1 -0.2 -0.6
H 2.2 -0.6 0.9
H 1.9 -1.4 -0.7

12
transition state, 65 kJ/mol above the reactant
C -0.5 -0.1 -0.6
C -1.6 0.9 -0.3
O -1.7 2.0 -0.7
O -2.5 0.4 0.6
O -2.0 -0.9 1.1
S 1.0 0.5 -1.1
C 2.1 -0.3 0.1
H -0.9 -0.8 -1.3
H -1.0 -0.8 0.5
H 3.1 0.1 -0.0
H 1.8 -0.1 1.1
H 2.1 -1.4 -0.0

12
product, 23 kJ/mol relative to the reactant
C -0.5 -0.2 -0.7
C -1.3 0.6 -0.0
O -1.2 1.8 0.3
O -2.5 0.1 0.6
O -2.5 -1.4 0.5
S 1.0 0.4 -1.4
C 2.1 0.3 -0.0
H -0.9 -1.2 -1.1
H -1.6 -1.6 0.6
H 3.1 0.6 -0.4
H 1.8 0.9 0.8
H 2.2 -0.8 0.3

Changing bonds at start, saddle and product (Å; atoms numbered as listed): C1-H9 1.09, 1.38, 2.15; O5-H9 2.41, 1.23, 0.97